Easiest computed reactions found for OCC[SiH2]Cl, by partner (gas phase, electronic energies; relative to separate molecules; products apart, ions in contact; closed-shell steps only; ±0.6 kcal/mol)

| partner | products | barrier (kcal/mol) | reaction energy (kcal/mol) |
|---|---|---|---|
| formic acid | OCC[SiH](Cl)OCO | 36.7 | -32.7 |
| nitrone | CN(CCl)O[SiH2]CCO | 18.4 | -14.2 |
| isoprene | CC(C)=CC[SiH](Cl)CCO | 30.5 | -33.3 |
| ammonia | N[SiH](Cl)CCO.[H][H] | 39.6 | -13.2 |
| vinyl alcohol | OCC[SiH](Cl)CCO | 42.4 | -31.6 |
| phosphaethene | CPOCC[SiH2]Cl | 27.5 | -36.9 |
| hydroxylamine | OCC[SiH2][NH2+]O.[Cl-] | 18.2 | 8.3 |
| furan | OCC[Si@H](Cl)[C@@H]1C=CCO1 | 36.7 | -7.9 |
| methanethiol | OCC[SiH](Cl)CS.[H][H] | 71.2 | 2.5 |